Isomers, calculated energies in kcal/mol (gas phase, no zero-point energy; best shapes found; ±0.6 kcal/mol)

isomer,energy
CC/C=C1/COC=N1,0
C/C=C/C1=NCOC1,5
C=NC(C=O)/C=C/C,19
CC1C=C2COCN21,40
C/C=C/[C-]1COC=[NH+]1,47

isomer,energy
CC/C(C)=C(/N)C=S,0
CCC(C)C(=N)C=S,5
C/C=C(C)/C(N)=C\S,7
C[C@H]1CC[C@@]1(N)C=S,13